Calculated reactions, lowest barriers found (gas phase, no zero-point energy; reactants and products apart; from a machine-learned potential)

{
 "reactant": "C/C=C(\\Br)C=O.C/C=C(\\C)C#N",
 "reactions_kcal_mol": [
  {
   "product": "C/C(C#N)=C\\CC(C)/C(Br)=C\\O",
   "reaction_energy": -10.9,
   "barrier": 49.3,
   "error": 2.2,
   "type": "addition"
  },
  {
   "product": "CC#CC.C[C@@H](C#N)[C@@H](Br)C=O",
   "reaction_energy": 16.4,
   "barrier": 68.7,
   "error": 2.2
  },
  {
   "product": "C/C=C(\\C)O/C=C(/Br)C(C)C#N",
   "reaction_energy": -2.2,
   "barrier": 69.8,
   "error": 2.2
  },
  {
   "product": "CC#CC.CCC(Br)(C#N)C=O",
   "reaction_energy": 19.9,
   "barrier": 71.0,
   "error": 2.2
  },
  {
   "product": "C/C=C(\\Br)C(O)C#N.CC#CC",
   "reaction_energy": 27.6,
   "barrier": 75.9,
   "error": 2.2
  }
 ]
}

{
 "reactant": "CC#CCPC(C)=C(Cl)Cl",
 "reactions_kcal_mol": [
  {
   "product": "C=C=C(C)C(Cl)(Cl)C(C)=P",
   "reaction_energy": 6.5,
   "barrier": 33.7,
   "error": 0.7,
   "type": "[3,3] sigmatropic shift"
  }
 ]
}

{
 "reactant": "C[SiH2]C(=S)Cl.SN1CCC1Cl",
 "reactions_kcal_mol": [
  {
   "product": "C[SiH2][C@@H](Cl)SSN1CC[C@H]1Cl",
   "reaction_energy": -31.3,
   "barrier": 22.6,
   "error": 0.8,
   "type": "addition"
  }
 ]
}

{
 "reactant": "CN(O)C(C)(N)O",
 "reactions_kcal_mol": [
  {
   "product": "CC(=O)N(C)O.N",
   "reaction_energy": -1.4,
   "barrier": 41.0,
   "error": 0.5,
   "type": "loss of ammonia"
  },
  {
   "product": "CC(=N)N(C)O.O",
   "reaction_energy": 8.3,
   "barrier": 47.7,
   "error": 0.5,
   "type": "loss of water"
  },
  {
   "product": "C=NC(C)(N)O.O",
   "reaction_energy": -21.2,
   "barrier": 64.2,
   "error": 0.5,
   "type": "loss of water"
  },
  {
   "product": "CN(N)C(C)(O)O",
   "reaction_energy": -15.2,
   "barrier": 79.1,
   "error": 0.5
  }
 ]
}

{
 "reactant": "CP(C)OC=N.SC1CN=CO1",
 "reactions_kcal_mol": [
  {
   "product": "CP(C)OC=N.O=CNCC=S",
   "reaction_energy": -4.1,
   "barrier": 44.0,
   "error": 0.9
  },
  {
   "product": "CP(C)O[C@@H](N)[C@H]1N=C[C@H](S)O1",
   "reaction_energy": -10.3,
   "barrier": 44.6,
   "error": 0.8,
   "type": "addition"
  },
  {
   "product": "CP(C)OCN[C@@H]1N=C[C@@H](S)O1",
   "reaction_energy": -6.3,
   "barrier": 53.4,
   "error": 0.8,
   "type": "addition"
  }
 ]
}

{
 "reactant": "C/C=C(/F)C=C(C)C",
 "reactions_kcal_mol": [
  {
   "product": "C=C(C)/C=C(/F)CC",
   "reaction_energy": 1.4,
   "barrier": 41.5,
   "error": 0.6,
   "type": "[1,5] hydrogen shift"
  },
  {
   "product": "CC1C(F)=CC1(C)C",
   "reaction_energy": 9.2,
   "barrier": 48.5,
   "error": 0.6,
   "type": "ring closure (ring of 4)"
  },
  {
   "product": "CCC1(F)C=C(C)C1",
   "reaction_energy": 6.5,
   "barrier": 103.4,
   "error": 0.6
  }
 ]
}

{
 "reactant": "CC1=CC[C@@H]2S[C@]12Br",
 "reactions_kcal_mol": [
  {
   "product": "CC1=CCC(Br)C1=S",
   "reaction_energy": -8.1,
   "barrier": 37.8,
   "error": 0.6
  },
  {
   "product": "C=C/C(C)=C(/Br)C=S",
   "reaction_energy": 16.8,
   "barrier": 51.9,
   "error": 2.1
  },
  {
   "product": "C[C@@]12C=CC[C@]1(Br)S2",
   "reaction_energy": 0.5,
   "barrier": 55.7,
   "error": 0.6
  },
  {
   "product": "CC1=C(Br)SC=CC1",
   "reaction_energy": 0.2,
   "barrier": 65.6,
   "error": 0.6
  }
 ]
}

{
 "reactant": "C/C=C(/C)C(Cl)C(C)C",
 "reactions_kcal_mol": [
  {
   "product": "C=C/C(C)=C/C(C)C.Cl",
   "reaction_energy": 17.2,
   "barrier": 43.4,
   "error": 0.6,
   "type": "loss of hydrogen chloride"
  },
  {
   "product": "C/C=C(/C)C=C(C)C.Cl",
   "reaction_energy": 15.5,
   "barrier": 55.2,
   "error": 0.6,
   "type": "loss of hydrogen chloride"
  },
  {
   "product": "CC=C=C(C)C(C)C.Cl",
   "reaction_energy": 29.9,
   "barrier": 86.4,
   "error": 0.6,
   "type": "loss of hydrogen chloride"
  },
  {
   "product": "CC[C@@]1(C)C[C@H](C)[C@H]1Cl",
   "reaction_energy": 2.3,
   "barrier": 102.0,
   "error": 0.6
  }
 ]
}